Calculated reactions, lowest barriers found (electronic energies, gas phase; reactants and products apart; from a machine-learned potential)

reaction, barrier, reaction energy (kJ/mol)
C1=CCC=C1.CSCCl>>CS[C@H](Cl)[C@H]1C=CCC1,197 ± 9,-91 ± 3
C1=CCC=C1.CSCCl>>CS[C@H](Cl)[C@@H]1C=CCC1,200 ± 9,-89 ± 3
C1=CCC=C1.CSCCl>>ClCSCC1C=CCC1,235 ± 9,-77 ± 3
C1=CCC=C1.CSCCl>>CSC(Cl)C1CC=CC1,328 ± 3,-91 ± 3
Cl.FCCl>>ClCCl.F,229 ± 1,-13 ± 1
CC1=C(C)C(N=C=O)C1>>C=C(C)/C(C)=C/N=C=O,136 ± 3,-35 ± 3
CC1=C(C)C(N=C=O)C1>>C=C1CC=C1C.N=C=O,250 ± 3,+90 ± 3
CC1=C(C)C(N=C=O)C1>>C=C=C(C)C/C=N/C=O,289 ± 3,+114 ± 3
CC1=C(C)C(N=C=O)C1>>CC1=C(C)C=C1.N#CO,329 ± 3,+332 ± 3
COC(=O)CCl.O=COO>>COC(O)(CCl)OOC=O,139 ± 3,+2 ± 3
COC(=O)CCl.O=COO>>CO/C(=C/Cl)OC(O)OO,206 ± 3,+111 ± 3
COC(=O)CCl.O=COO>>COC(O)(CCl)C(=O)OO,259 ± 3,-10 ± 3
COC(=O)CCl.O=COO>>COC(OO)OC(=O)CCl,318 ± 3,+11 ± 3
C1=CCC=C1.N#CCCl>>ClCC1=N[C@H]2C=C[C@@H]1C2,94 ± 3,-34 ± 3
C1=CCC=C1.N#CCCl>>N=C(CCl)C1C=CC=C1,136 ± 3,-43 ± 3
C1=CCC=C1.N#CCCl>>ClC=C=NC1C=CCC1,163 ± 3,+38 ± 3
C1=CCC=C1.N#CCCl>>ClC=C=NC1CC=CC1,185 ± 3,+37 ± 3
C1=CCC=C1.N#CCCl>>N#C[C@H](Cl)[C@@H]1C=CCC1,199 ± 9,-94 ± 3
C1=CCC=C1.N#CCCl>>N=C(CCl)C1C=C=CC1,375 ± 3,+220 ± 9
COC#CC(=S)CCN>>COC=C=C(S)CC=N,169 ± 3,-36 ± 3
COC#CC(=S)CCN>>COC#CC1(S)CCN1,178 ± 3,+63 ± 3
COC#CC(=S)CCN>>CSC(=C=C=O)CCN,241 ± 4,-123 ± 3
COC#CC(=S)CCN>>COC#C/C(S)=C\CN,245 ± 3,+22 ± 3
COC#CC(=S)CCN>>NCCC(S)=C=C1CO1,263 ± 3,+44 ± 3
COC#CC(=S)CCN>>CO[C]C1NCCC1=S,264 ± 9,+58 ± 3
COC#CC(=S)CCN>>COC=C=C1SC1CN,297 ± 3,+2 ± 3
N#CCCl.Oc1ccccc1>>N=C(CCl)C1C=CC=CC1=O,126 ± 3,+28 ± 3
N#CCCl.Oc1ccccc1>>O[C@@]12C=C[C@@H](C=C1)C(CCl)=N2,173 ± 3,+72 ± 3
N#CCCl.Oc1ccccc1>>OC1=C[C@H]2C=C[C@@H]1C(CCl)=N2,183 ± 3,+82 ± 3
N#CCCl.Oc1ccccc1>>O[C@@]12C=C[C@@H](C=C1)N=C2CCl,190 ± 3,+88 ± 3
N#CCCl.Oc1ccccc1>>N=C(CCl)Oc1ccccc1,209 ± 3,-44 ± 3
N#CCCl.Oc1ccccc1>>O=C1C=CC=CC1/N=C/CCl,217 ± 3,+66 ± 3
N#CCCl.Oc1ccccc1>>OC1(N=C=CCl)C=CC=CC1,246 ± 3,+158 ± 3
CC1CC(=O)N=C=N1>>C=CC.N#CN=C=O,75 ± 2,-8 ± 2
CC1CC(=O)N=C=N1>>C/C=N/C#N.C=C=O,143 ± 2,+44 ± 2